Easiest reactions found, calculated (gas phase, no zero-point energy; products apart; closed-shell steps only)

{"reactant": "C=CC(C)(N)SC", "reactions_kcal_mol": [{"product": "CSC/C=C(/C)N", "reaction_energy": -5.6, "barrier": 40.3, "error": 0.5, "type": "[1,3] shift of a group"}, {"product": "C=CC(C)=N.CS", "reaction_energy": 15.5, "barrier": 44.8, "error": 0.5, "type": "loss of methanethiol"}, {"product": "C=[C-]C(C)([NH3+])SC", "reaction_energy": 72.5, "barrier": 73.6, "error": 0.5, "type": "[1,3] hydrogen shift"}, {"product": "C=CC(=C)SC.N", "reaction_energy": 14.3, "barrier": 76.8, "error": 0.5, "type": "loss of ammonia"}, {"product": "C=C.CSC(C)=N", "reaction_energy": 15.6, "barrier": 95.3, "error": 0.5, "type": "loss of ethylene"}]}
{"reactant": "CB/N=C\\CC1CN1", "reactions_kcal_mol": [{"product": "C#N.C=CCNBC", "reaction_energy": -10.4, "barrier": 32.0, "error": 0.6, "type": "loss of hydrogen cyanide"}]}
{"reactant": "OCC(CO)c1ccc(C(F)(F)F)cc1", "reactions_kcal_mol": [{"product": "C=O.OC/C=C1/C=CC(C(F)(F)F)=CC1", "reaction_energy": 50.3, "barrier": 63.1, "error": 1.1, "type": "loss of formaldehyde"}, {"product": "OC[C@H]1CO[C@]12C=CC(C(F)(F)F)=CC2", "reaction_energy": 41.4, "barrier": 83.7, "error": 1.1}, {"product": "OCC(CO)[C@@]12[C@H]3[C@@H]1C(C(F)(F)F)=C[C@H]32", "reaction_energy": 69.8, "barrier": 104.0, "error": 1.1}]}